Computed barriers and reaction energies (gas phase, electronic energies; products apart; closed-shell steps only; machine-learned potential)

C[C@H]1C[C@H]([OH:1])[C:2](=[O:3])[C@]1(C)F>>C[C@H]1C[C@@H]2[O:1][C@:2]2([OH:3])[C@]1(C)F
broken O1–H4; formed O1–C2, O3–H4
barrier 52.8 ± 0.7 kcal/mol; ΔE = 14.5 ± 0.7 kcal/mol

C[C@H]1C[C@H](O)C(=O)[C@:1]1([CH3:2])[F:3]>>C[C@H]1C[C@H](O)C(=O)[C:1]1=[CH2:2].[FH:3]
broken C1–F3, C2–H4; formed F3–H4
barrier 58.0 ± 0.7 kcal/mol; ΔE = 11.1 ± 0.7 kcal/mol

C[C@H:1]1C[C@H](O)C(=O)[C@:2]1(C)[F:3]>>C[C:1]1=[C:2](C)C(=O)C(O)C1.[FH:3]
broken C1–H4, C2–F3; formed F3–H4
barrier 60.0 ± 0.7 kcal/mol; ΔE = 0.4 ± 0.7 kcal/mol

C[C@:4]1(F)C(=[O:3])[C@@H](O)C[C@@H:2]1[CH3:1]>>C/[C:4](F)=C(/C(O)C[CH:2]=[CH2:1])[OH:3]
broken C1–H5, C2–C4; formed O3–H5
barrier 69.3 ± 0.7 kcal/mol; ΔE = 26.4 ± 0.7 kcal/mol

C[C@:3]1([F:4])C(=O)[C@@H](O)C[C@@H:2]1[CH3:1]>>C[C:3]1([CH3:1])C(=O)[C@@H](O)C[C@H:2]1[F:4]
broken C1–C2, C3–F4; formed C1–C3, C2–F4
barrier 72.2 ± 0.7 kcal/mol; ΔE = -2.4 ± 0.7 kcal/mol

C[C@H]1C[C@H:1](O)C(=[O:2])[C@]1(C)F>>C[C@H]1C[C:1](O)=C([OH:2])[C@]1(C)F
broken C1–H3; formed O2–H3
barrier 76.3 ± 0.7 kcal/mol; ΔE = 3.4 ± 0.7 kcal/mol

CCO[C:1](C#N)([NH2:2])[O:3]S>>CCO[C:1](C#N)=[NH:2].S[OH:3]
broken C1–O3, N2–H4; formed O3–H4
barrier 49.5 ± 0.7 kcal/mol; ΔE = 9.2 ± 0.6 kcal/mol

CC[O:1][C:2](C#N)(OS)[NH2:3]>>CC[OH:1].N#C[C:2](OS)=[NH:3]
broken O1–C2, N3–H4; formed O1–H4
barrier 59.1 ± 0.6 kcal/mol; ΔE = 16.1 ± 0.6 kcal/mol

N#CC(N)(OS)[O:3][CH2:2][CH3:1]>>N#CC(N)(OS)[OH:3].[CH2:1]=[CH2:2]
broken C1–H4, C2–O3; formed O3–H4
barrier 68.3 ± 0.6 kcal/mol; ΔE = 18.8 ± 0.6 kcal/mol

FC[C:3](=C=[O:4])[CH2:2]C#[CH:1]>>FC[C:3]#C[O:4][CH:1]=C=[CH2:2]
broken C2–C3; formed C1–O4
barrier 61.7 ± 0.6 kcal/mol; ΔE = 43.0 ± 0.6 kcal/mol

O=[C:3]=C(C[C:2]#[CH:1])[CH2:4][F:5]>>O=[C:3]1C(=[CH2:4])C[C:2]([F:5])=[CH:1]1
broken C4–F5; formed C1–C3, C2–F5
barrier 79.8 ± 0.7 kcal/mol; ΔE = -44.7 ± 0.6 kcal/mol

C[C@H]1C[S:3][C@:2]1(F)C(Cl)=[CH2:1]>>CC1C[S:3][CH2:1]C(Cl)=[C:2]1F
broken C2–S3; formed C1–S3
barrier 51.6 ± 2.1 kcal/mol; ΔE = -15.2 ± 0.6 kcal/mol

F[C@:2]1(C(Cl)=[CH2:1])SC[C@@H:3]1[CH3:4]>>F/[C:2](SC[CH:3]=[CH2:4])=C(/Cl)[CH3:1]
broken C2–C3, C4–H5; formed C1–H5
barrier 60.0 ± 0.6 kcal/mol; ΔE = 7.7 ± 0.6 kcal/mol

C=C(Cl)[C@@:1]1(F)[S:2][CH2:3][C@@H:4]1C>>C=C(Cl)[C:1](F)=[S:2].C[CH:4]=[CH2:3]
broken C1–C4, S2–C3
barrier 62.6 ± 2.1 kcal/mol; ΔE = 25.0 ± 0.6 kcal/mol

C=[C:1]([Cl:2])[C@@:3]1(F)SC[C@@H:4]1C>>C=[C:1]1[C@@:3](F)([Cl:2])SC[C@@H:4]1C
broken C1–Cl2, C3–C4; formed C1–C4, Cl2–C3
barrier 88.8 ± 0.6 kcal/mol; ΔE = -11.7 ± 0.6 kcal/mol

C(C[CH:3]=[CH2:4])O[CH2:2][BH2:1]>>C1C[CH:3]([CH2:4][BH2:1])[CH2:2]O1
broken B1–C2; formed B1–C4, C2–C3
barrier 17.5 ± 0.5 kcal/mol; ΔE = -17.0 ± 0.5 kcal/mol

C=CC[CH2:4][O:3][CH2:2][BH2:1]>>C=CC[CH2:4][BH:1][O:3][CH3:2]
broken B1–C2, B1–H5, O3–C4; formed B1–O3, B1–C4, C2–H5
barrier 55.5 ± 0.5 kcal/mol; ΔE = -51.0 ± 0.5 kcal/mol

BC[O:1][CH2:2][CH2:3]C=C>>BC[OH:1].C=C[CH:3]=[CH2:2]
broken O1–C2, C3–H4; formed O1–H4
barrier 69.8 ± 0.5 kcal/mol; ΔE = 15.0 ± 0.5 kcal/mol

B[CH2:1]OCC[CH:2]=[CH2:3]>>B[C@H:1]1OCC[C@@H:2]1[CH3:3]
broken C1–H4; formed C1–C2, C3–H4
barrier 75.3 ± 0.5 kcal/mol; ΔE = -17.0 ± 0.5 kcal/mol

C=CCC[O:3][CH2:2][BH2:1]>>C=CCC[OH:3].[BH:1]=[CH2:2]
broken B1–H4, C2–O3; formed O3–H4
barrier 87.1 ± 0.5 kcal/mol; ΔE = 27.1 ± 0.5 kcal/mol

CC(C)[C:4](Cl)=C=[N:3][CH:1](C)[CH3:2]>>CC(C)[CH:4](Cl)C#[N:3].C[CH:1]=[CH2:2]
broken C1–N3, C2–H5; formed C4–H5
barrier 37.4 ± 0.7 kcal/mol; ΔE = -2.6 ± 0.7 kcal/mol

CC(C)[C:3](Cl)=C=[N:2][CH:1](C)C>>CC(C)[C:3](Cl)(C#[N:2])[CH:1](C)C
broken C1–N2; formed C1–C3
barrier 53.1 ± 2.1 kcal/mol; ΔE = -29.1 ± 0.7 kcal/mol

CC(C)N=C=[C:1]([Cl:2])[CH:3](C)C>>CC(C)N=C=[C:1]=[C:3](C)C.[ClH:2]
broken C1–Cl2, C3–H4; formed Cl2–H4
barrier 68.2 ± 0.7 kcal/mol; ΔE = 23.9 ± 0.7 kcal/mol

CO[CH:1]=C=[C:2]([SiH3])[O:3][CH2:4]F>>CO[CH2:1]C#[C:2][SiH3].F[CH:4]=[O:3]
broken C2–O3, C4–H5; formed C1–H5
barrier 41.1 ± 0.6 kcal/mol; ΔE = -6.1 ± 0.6 kcal/mol

COC=C=C(O[CH2:2][F:3])[SiH3:1]>>COC=C=C(O[CH3:2])[SiH2:1][F:3]
broken Si1–H4, C2–F3; formed Si1–F3, C2–H4
barrier 57.3 ± 0.6 kcal/mol; ΔE = -46.0 ± 0.6 kcal/mol

FCO[C:4]([SiH3])=C=[CH:3][O:2][CH3:1]>>FCO[CH:4]([SiH3])C#[CH:3].[CH2:1]=[O:2]
broken C1–H5, O2–C3; formed C4–H5
barrier 59.5 ± 0.7 kcal/mol; ΔE = 19.2 ± 0.6 kcal/mol

CO[CH:1]=[C:2]=C(OCF)[SiH3:3]>>CO[CH2:1][C:2]1=C(OCF)[SiH2:3]1
broken Si3–H4; formed C1–H4, C2–Si3
barrier 72.8 ± 0.7 kcal/mol; ΔE = 2.3 ± 0.6 kcal/mol

C[O:1][CH:2]=C=C(OCF)[SiH3:3]>>C[OH:1].FCOC(C#[CH:2])=[SiH2:3]
broken O1–C2, Si3–H4; formed O1–H4
barrier 77.6 ± 0.7 kcal/mol; ΔE = 43.9 ± 0.6 kcal/mol

C[BH-:3](C)[O+:2]1C(CS)[CH2:1]1>>C[B:3](C)[O:2]C(CS)[CH3:1]
broken C1–O2, B3–H4; formed C1–H4
barrier 41.9 ± 0.6 kcal/mol; ΔE = -68.2 ± 0.6 kcal/mol

C[BH-:3](C)[O+:2]1C[CH:1]1CS>>C[B:3](C)[O:2]C[CH2:1]CS
broken C1–O2, B3–H4; formed C1–H4
barrier 42.3 ± 0.6 kcal/mol; ΔE = -64.6 ± 0.6 kcal/mol

C[BH-:4]([O+:2]1C(CS)[CH2:1]1)[CH3:3]>>C[BH:4][O:2]C(CS)[CH2:1][CH3:3]
broken C1–O2, C3–B4; formed C1–C3
barrier 50.8 ± 0.7 kcal/mol; ΔE = -58.2 ± 0.6 kcal/mol

C[C@:1]1([SH:2])[C@@H](N)C[O:3]1>>C[C:1](C(N)C[OH:3])=[S:2]
broken C1–O3, S2–H4; formed O3–H4
barrier 31.3 ± 0.5 kcal/mol; ΔE = -9.0 ± 0.5 kcal/mol

C[C@@]1(S)O[CH2:1][C@@H:2]1[NH2:3]>>CC(S)(O[CH3:1])[CH:2]=[NH:3]
broken C1–C2, N3–H4; formed C1–H4
barrier 95.1 ± 0.5 kcal/mol; ΔE = 0.1 ± 0.5 kcal/mol

C=C(C)/C(=C/[NH2:1])C(C=O)=[CH2:2]>>C=C(C)/C(C=[NH:1])=C(\C=O)[CH3:2]
broken N1–H3; formed C2–H3
barrier 32.1 ± 0.7 kcal/mol; ΔE = 0.9 ± 0.7 kcal/mol

C=C(C)/C(=C/[NH2:1])C(=C)[CH:2]=[O:3]>>C=C(C)C1=C[NH:1][CH:2]([OH:3])C1=C
broken N1–H4; formed N1–C2, O3–H4
barrier 40.2 ± 0.7 kcal/mol; ΔE = -5.9 ± 0.7 kcal/mol

CC(/C(=C/N)C(C=O)=[CH2:2])=[CH2:1]>>CC1=C(C=[NH2+])/C(=C/[O-])[CH2:2][CH2:1]1
formed C1–C2
barrier 59.3 ± 2.1 kcal/mol; ΔE = 20.1 ± 2.1 kcal/mol

C=C(/C(C(C)=[CH2:1])=[CH:2]\N)[CH:3]=[O:4]>>C=C1C2=C(C)[CH2:1][C@@H:3]1[O:4][C@H:2]2N
formed C1–C3, C2–O4
barrier 60.3 ± 0.7 kcal/mol; ΔE = 49.9 ± 0.7 kcal/mol

C/[CH:1]=C1\O[N:4]=C[CH2:3][O:2]1>>C[CH:1]1C(=[O:2])O[N:4]1C=[CH2:3]
broken O2–C3; formed C1–N4
barrier 43.4 ± 2.1 kcal/mol; ΔE = -11.0 ± 0.6 kcal/mol

N#C[N:1]1NC(=O)[S:2]1>>N#C/[N:1]=[NH+]\C(=O)[S-:2]
broken N1–S2
barrier 32.9 ± 2.1 kcal/mol; ΔE = 23.3 ± 2.1 kcal/mol

N#CN1SC(=[O:2])[NH:1]1>>N#CN1SC([OH:2])=[N:1]1
broken N1–H3; formed O2–H3
barrier 64.5 ± 0.5 kcal/mol; ΔE = 11.8 ± 0.5 kcal/mol

O=C1SN([C:2]#[N:1])[NH:3]1>>O=C1SN2[C:2](=[NH:1])[N:3]12
broken N3–H4; formed N1–H4, C2–N3
barrier 72.7 ± 0.5 kcal/mol; ΔE = 22.9 ± 0.5 kcal/mol